Isomers, calculated energies in kcal/mol (gas phase, no zero-point energy; best shapes found; from a machine-learned potential, ±0.6 kcal/mol)

C=C(C)/C(C)=N\S < C=C(C)C(=C)NS < CC1=C(NS)CC1 < CC1(C)C/C1=N\S
0, 5, 12, 19

CC#CC(C)=C=CNC < C#CC(C)=C=C(C)NC < C=CC1=C(C)C/1=C\NC
0, 1, 10

C[C@@H]1C[SiH2]C[C@@]1(C)N < C[SiH2]CC(C)C(C)=N < C=C(N)C(C)C[SiH2]C
0, 5, 10

CN(C)OC(C)(F)C=O < CN(C)O[C@@]1(F)C[C@H]1O < CN(C)[OH+][C-](F)CC=O
0, 24, 80

C=C(C)C/C(C#N)=C/C < C=C1CN=C=C(CC)C1 < C=C1C=N[C]C(CC)C1
0, 45, 53

C=C1CC2CCN12 < C#CCC1CCN1 < C#CCC1[CH-]C[NH2+]1
0, 5, 69